Easiest reactions found, calculated (gas phase, no zero-point energy; products apart; closed-shell steps only; from a machine-learned potential)

**C[C@H]1CCN(O)[C@]1(C)O**
1. CC(=O)C(C)CCNO; reaction energy 8.2 ± 0.6 kcal/mol, barrier 42.8 ± 0.6 kcal/mol
2. CC1CC[NH+]([O-])C1(C)O; reaction energy 12.3 ± 0.6 kcal/mol, barrier 44.0 ± 0.6 kcal/mol
3. C[C@H]1CC=N[C@]1(C)O.O; reaction energy -24.7 ± 0.6 kcal/mol, barrier 62.6 ± 0.6 kcal/mol
4. CC1CCN(C)C1(O)O; reaction energy -31.4 ± 0.6 kcal/mol, barrier 81.7 ± 0.6 kcal/mol
5. CC[C@H](C)[C@@](C)(O)N=O; reaction energy 17.2 ± 0.6 kcal/mol, barrier 96.7 ± 0.6 kcal/mol
**CC(C)(N=O)O/C=C/N**
1. CC(C)(N=O)OCC=N; reaction energy -1.7 ± 0.6 kcal/mol, barrier 64.5 ± 0.6 kcal/mol
2. CC1=NO[C@H](N)[C@H](C)O1; reaction energy -38.5 ± 0.6 kcal/mol, barrier 72.6 ± 0.6 kcal/mol
**CSC1(C)CC=CSC1**
1. C=C(C)SC.C=CC=S; reaction energy 39.6 ± 0.6 kcal/mol, barrier 55.6 ± 0.7 kcal/mol
2. CC1=CC=CSC1.CS; reaction energy 19.3 ± 0.6 kcal/mol, barrier 63.6 ± 0.7 kcal/mol
3. C=C1CC=CSC1.CS; reaction energy 24.8 ± 0.6 kcal/mol, barrier 66.6 ± 0.7 kcal/mol
**C/C(NS)=C(\C)N1CN1**
1. CC(=N/CN)/C(C)=N/S; reaction energy -40.7 ± 0.6 kcal/mol, barrier 15.7 ± 0.6 kcal/mol
2. C=N.CC(=N)/C(C)=N/S; reaction energy -26.6 ± 0.6 kcal/mol, barrier 44.2 ± 2.1 kcal/mol
3. C/C(=[NH+]\[S-])C(C)N1CN1; reaction energy -7.0 ± 0.6 kcal/mol, barrier 50.5 ± 0.6 kcal/mol
4. CN/N=C(C)/C(C)=N/S; reaction energy -30.8 ± 0.7 kcal/mol, barrier 53.3 ± 0.7 kcal/mol
**CCC(C(C)=O)N(O)CC**
1. C/C=N/C(CC)C(C)=O.O; reaction energy -26.4 ± 0.7 kcal/mol, barrier 61.2 ± 0.7 kcal/mol
**CBC(C)OC#N**
1. CCB(C)N=C=O; reaction energy -66.6 ± 0.5 kcal/mol, barrier 22.0 ± 0.5 kcal/mol
2. C=CBC.N=C=O; reaction energy -9.6 ± 0.5 kcal/mol, barrier 23.9 ± 0.5 kcal/mol
3. CBN=C1OC1C; reaction energy -10.8 ± 0.5 kcal/mol, barrier 24.9 ± 0.5 kcal/mol
4. CB=CC.N=C=O; reaction energy 6.6 ± 0.5 kcal/mol, barrier 43.9 ± 0.5 kcal/mol
5. CB1N=COC1C; reaction energy -44.2 ± 0.5 kcal/mol, barrier 62.4 ± 0.5 kcal/mol
**CCOC(C)OCCl**
1. C=COCCl.CCO; reaction energy 24.9 ± 0.6 kcal/mol, barrier 69.2 ± 0.6 kcal/mol
2. C=C.CC(O)OCCl; reaction energy 16.4 ± 0.6 kcal/mol, barrier 70.0 ± 0.6 kcal/mol
3. CC=O.CCOCCl; reaction energy 11.3 ± 0.6 kcal/mol, barrier 77.8 ± 0.6 kcal/mol
4. CC.CC(=O)OCCl; reaction energy -11.0 ± 0.6 kcal/mol, barrier 91.2 ± 2.1 kcal/mol
**NS[C@H]1[C@H](CF)[C@]1(F)C(=O)Br**
1. NSC(/C=C/F)/C(F)=C(\O)Br; reaction energy 12.9 ± 0.8 kcal/mol, barrier 46.5 ± 0.8 kcal/mol
2. N[C@@](F)(C(=O)Br)[C@H](C=S)CF; reaction energy -16.5 ± 0.8 kcal/mol, barrier 62.4 ± 2.1 kcal/mol
3. C=C1[C@H](SN)[C@@]1(F)C(=O)Br.F; reaction energy 23.6 ± 0.8 kcal/mol, barrier 70.5 ± 0.8 kcal/mol
4. NS[C@H]1[C@H](CF)[C@]1(F)Br.[C-]#[O+]; reaction energy 11.5 ± 0.8 kcal/mol, barrier 83.3 ± 0.8 kcal/mol
5. F.NSC1C(CF)=C1C(=O)Br; reaction energy 32.7 ± 0.8 kcal/mol, barrier 86.5 ± 0.8 kcal/mol